Lowest calculated barriers found (gas phase, electronic energies; relative to separate molecules; products apart, ions in contact; closed-shell steps only)

Reactant: CC1(F)NS1.O=C(Br)C#CF
Product: Br.CC1(F)SN1C(F)=C=C=O
Reaction energy: -21 ± 1 kcal/mol
Barrier: 6 ± 1 kcal/mol

Reactant: CC1(F)NS1.O=C(Br)C#CF
Product: Br.CC1(F)SN1C(=O)C#CF
Reaction energy: -4 ± 1 kcal/mol
Barrier: 16 ± 1 kcal/mol

Reactant: C[Si](C)(C)/C=C\S
Product: C.C[Si](C)=CC=S
Reaction energy: 37 ± 1 kcal/mol
Barrier: 46 ± 1 kcal/mol

Reactant: C[Si](C)(C)/C=C\S
Product: C[Si](C)(C)CC=S
Reaction energy: -4 ± 1 kcal/mol
Barrier: 50 ± 1 kcal/mol

Reactant: C[Si](C)(C)/C=C\S
Product: C#C.C[Si](C)(C)S
Reaction energy: 20 ± 1 kcal/mol
Barrier: 76 ± 1 kcal/mol

Reactant: C[Si](C)(C)/C=C\S
Product: C=C(S)[Si](C)(C)C
Reaction energy: -2 ± 1 kcal/mol
Barrier: 99 ± 1 kcal/mol

Reactant: S=C1CSNCB1C#CS
Product: S=C=CB1CNSCC1=S
Reaction energy: -16 ± 1 kcal/mol
Barrier: 42 ± 1 kcal/mol

Reactant: S=C1CSNCB1C#CS
Product: NCB(C#CS)C(=S)C=S
Reaction energy: 5 ± 1 kcal/mol
Barrier: 44 ± 1 kcal/mol

Reactant: S/C=C\Cc1ccccc1
Product: S=C[C@H]1C[C@]12C=CC=CC2
Reaction energy: 36 ± 1 kcal/mol
Barrier: 42 ± 1 kcal/mol

Reactant: S/C=C\Cc1ccccc1
Product: S=CCCc1ccccc1
Reaction energy: -1 ± 1 kcal/mol
Barrier: 52 ± 1 kcal/mol

Reactant: S/C=C\Cc1ccccc1
Product: C1=C[C@H]2CC=CS[C@@H]2C=C1
Reaction energy: 14 ± 1 kcal/mol
Barrier: 64 ± 2 kcal/mol

Reactant: CCC(Cl)(Br)CCOC
Product: Br.C/C=C(\Cl)CCOC
Reaction energy: 17 ± 1 kcal/mol
Barrier: 48 ± 1 kcal/mol

Reactant: CCC(Cl)(Br)CCOC
Product: Br.CC/C(Cl)=C/COC
Reaction energy: 19 ± 1 kcal/mol
Barrier: 49 ± 1 kcal/mol

Reactant: CCC(Cl)(Br)CCOC
Product: CC/C(Br)=C/COC.Cl
Reaction energy: 18 ± 1 kcal/mol
Barrier: 52 ± 1 kcal/mol

Reactant: CCC(Cl)(Br)CCOC
Product: C/C=C(\Br)CCOC.Cl
Reaction energy: 16 ± 1 kcal/mol
Barrier: 53 ± 1 kcal/mol

Reactant: CCC(Cl)(Br)CCOC
Product: C/C=C(/Br)CCOC.Cl
Reaction energy: 17 ± 1 kcal/mol
Barrier: 54 ± 1 kcal/mol

Reactant: CCC(Cl)(Br)CCOC
Product: COCC[C@H](Br)[C@@H](C)Cl
Reaction energy: -2 ± 1 kcal/mol
Barrier: 72 ± 1 kcal/mol

Reactant: CN1C=CNC1.S[C@]12C=C[C@H]1C2
Product: CN1CN=C[C@H]1[C@@H]1C[C@]2(S)C[C@H]12
Reaction energy: -47 ± 1 kcal/mol
Barrier: 31 ± 1 kcal/mol

Reactant: CC(=O)[C@]1(S)O[C@@H]1C
Product: CC(=O)C(=S)C(C)O
Reaction energy: -14 ± 1 kcal/mol
Barrier: 35 ± 1 kcal/mol

Reactant: C=C/N=C(\C)SC(=S)CC
Product: CCC(=S)SC1(C)CC=N1
Reaction energy: 4 ± 1 kcal/mol
Barrier: 42 ± 1 kcal/mol

Reactant: CO[C@H]1N(S)N[C@@]1(C)CN
Product: CO[C@@H](N=S)[C@@](C)(N)CN
Reaction energy: -11 ± 2 kcal/mol
Barrier: 37 ± 1 kcal/mol

Reactant: CO[C@H]1N(S)N[C@@]1(C)CN
Product: CO[C@H]1N=[NH+][C@@]1(C)CN.[SH-]
Reaction energy: 34 ± 1 kcal/mol
Barrier: 43 ± 1 kcal/mol

Reactant: CO[C@H]1N(S)N[C@@]1(C)CN
Product: CO[C@H]1N=N[C@@]1(C)CN.S
Reaction energy: 7 ± 1 kcal/mol
Barrier: 47 ± 2 kcal/mol

Reactant: CO[C@H]1N(S)N[C@@]1(C)CN
Product: CO[C@H]1N([S-])[NH2+][C@@]1(C)CN
Reaction energy: 14 ± 1 kcal/mol
Barrier: 55 ± 1 kcal/mol

Reactant: C[C@]12C[C@H](CO)C[C@H]1O2
Product: C=C1C[C@H](CO)C[C@H]1O
Reaction energy: -4 ± 1 kcal/mol
Barrier: 60 ± 1 kcal/mol

Reactant: C[C@]12C[C@H](CO)C[C@H]1O2
Product: C[C@H]1C[C@H](CO)CC1=O
Reaction energy: -20 ± 1 kcal/mol
Barrier: 65 ± 2 kcal/mol

Reactant: C[C@]12C[C@H](CO)C[C@H]1O2
Product: C=O.C[C@]12CCC[C@H]1O2
Reaction energy: 20 ± 1 kcal/mol
Barrier: 94 ± 1 kcal/mol

Reactant: C=C1[C@H]2[C@H](Cl)SC[C@@]12C
Product: C=C1CC(Cl)SC=C1C
Reaction energy: -22 ± 1 kcal/mol
Barrier: 58 ± 2 kcal/mol

Reactant: C=C1[C@H]2[C@H](Cl)SC[C@@]12C
Product: CC1=C(/C=C/Cl)CSC1
Reaction energy: -20 ± 1 kcal/mol
Barrier: 60 ± 2 kcal/mol

Reactant: C=C1[C@H]2[C@H](Cl)SC[C@@]12C
Product: C=C[C@@H]1C(C)=CS[C@H]1Cl
Reaction energy: -16 ± 1 kcal/mol
Barrier: 73 ± 1 kcal/mol

Reactant: C=C1[C@H]2[C@H](Cl)SC[C@@]12C
Product: C#C[C@]1(C)CS[C@@H](Cl)C1
Reaction energy: 0 ± 1 kcal/mol
Barrier: 82 ± 2 kcal/mol

Reactant: CC(=O)COP.ClC1(Cl)CC=N1
Product: CC(=O)COPCl.ClC1=NCC1
Reaction energy: -28 ± 1 kcal/mol
Barrier: 44 ± 1 kcal/mol

Reactant: CC(=O)COP.ClC1(Cl)CC=N1
Product: CC(=O)CO[PH2]1C=NC(Cl)(Cl)C1
Reaction energy: -15 ± 1 kcal/mol
Barrier: 59 ± 1 kcal/mol